Computed reactions and their energies (gas phase, electronic energies; products apart; from a machine-learned potential, ±0.6 kcal/mol)

CC1=C=[N:1][CH2:2][CH:3](Cl)[S:4]1>>CC(C#[N:1])=[S:4].Cl[CH:3]=[CH2:2]
broken N1–C2, C3–S4
ΔE -9.3 kcal/mol

C[C:1]1=C=N[CH2:2][CH:3](Cl)[S:4]1>>C[C:1]#CN=[CH2:2].Cl[CH:3]=[S:4]
broken C1–S4, C2–C3
ΔE 28.2 kcal/mol